Easiest reactions found, calculated (gas phase, electronic energies; closed-shell steps only; ±0.5 kcal/mol)

{"reactant": "CC(CC=O)c1ccccc1", "reactions_kcal_mol": [{"product": "C[C@H]1CC(=O)[C@@H]2C=CCC=C21", "reaction_energy": 12.6, "barrier": 80.7}, {"product": "C[C@H]1C=CO[C@H]2C=CC=C[C@H]12", "reaction_energy": 28.7, "barrier": 81.5}, {"product": "C[C@H]1C[C@H]2O[C@@H]3C=C[C@H]2C=C13", "reaction_energy": 77.1, "barrier": 84.9}]}